Lowest calculated barriers found (gas phase, electronic energies; closed-shell steps only; from a machine-learned potential)

{
  "reactant": "CC1(C)CC1(C)[SiH3]",
  "reactions_kcal_mol": [
    {
      "product": "CC(=[SiH2])CC(C)C",
      "reaction_energy": 12.9,
      "barrier": 64.2,
      "error": 2.1
    },
    {
      "product": "CC(C)=CC(C)[SiH3]",
      "reaction_energy": -7.3,
      "barrier": 65.7,
      "error": 2.1
    },
    {
      "product": "CC(=[SiH2])C(C)(C)C",
      "reaction_energy": 12.6,
      "barrier": 67.6,
      "error": 2.1
    },
    {
      "product": "C=C([SiH3])C(C)(C)C",
      "reaction_energy": -6.0,
      "barrier": 74.4,
      "error": 2.1
    },
    {
      "product": "C=C(C)C(C)(C)[SiH3]",
      "reaction_energy": -5.0,
      "barrier": 95.3,
      "error": 0.5
    }
  ]
}